Easiest reactions found, calculated (gas phase, electronic energies; products apart)

reactant: CNC(N)(F)C(C)(C)NO
product: CNC(=N)C(C)(C)NO.F
barrier: 34 ± 1 kcal/mol
reaction energy: 6 ± 1 kcal/mol

reactant: CNC(N)(F)C(C)(C)NO
product: CC(C)(NO)C(=N)N.CF
barrier: 78 ± 1 kcal/mol
reaction energy: 14 ± 1 kcal/mol

reactant: CNC(N)(F)C(C)(C)NO
product: CN[C@](C)(O)[C@](N)(F)NC
barrier: 80 ± 1 kcal/mol
reaction energy: -35 ± 1 kcal/mol

reactant: CNC(N)(F)C(C)(C)NO
product: CNC(N)(F)C(C)C.N=O
barrier: 105 ± 1 kcal/mol
reaction energy: 32 ± 1 kcal/mol

---

reactant: CO/C(=C(\C)O)C(C)F
product: C/C=C(\OC)C(C)=O.F
barrier: 22 ± 1 kcal/mol
reaction energy: 0 ± 1 kcal/mol

reactant: CO/C(=C(\C)O)C(C)F
product: C/C=C(/OC)C(C)=O.F
barrier: 28 ± 1 kcal/mol
reaction energy: -1 ± 1 kcal/mol

reactant: CO/C(=C(\C)O)C(C)F
product: C=C/C(OC)=C(/C)O.F
barrier: 55 ± 1 kcal/mol
reaction energy: 12 ± 1 kcal/mol

reactant: CO/C(=C(\C)O)C(C)F
product: CO[C@@H](C(C)=O)[C@H](C)F
barrier: 64 ± 1 kcal/mol
reaction energy: -10 ± 1 kcal/mol

reactant: CO/C(=C(\C)O)C(C)F
product: C.CO/C(=C\F)C(C)=O
barrier: 68 ± 1 kcal/mol
reaction energy: 12 ± 1 kcal/mol

reactant: CO/C(=C(\C)O)C(C)F
product: C.CO/C(=C/F)C(C)=O
barrier: 74 ± 1 kcal/mol
reaction energy: 14 ± 1 kcal/mol

---

reactant: C#CC1(C)CC1=O
product: C#CC(=C)C.[C-]#[O+]
barrier: 30 ± 1 kcal/mol
reaction energy: -21 ± 1 kcal/mol

---

reactant: COC(F)N(Cl)OSN1NO1
product: COC(F)N(Cl)OS/N=[NH+]/[O-]
barrier: 13 ± 2 kcal/mol
reaction energy: -45 ± 1 kcal/mol